Computed activation energies (electronic energies, gas phase; machine-learned potential)

FC1(S)CCCN1

| product | barrier (kcal/mol) | kind |
|---|---|---|
| F.S=C1CCCN1 | 25.2 ± 0.5 | loss of hydrogen fluoride |
| F.SC1=NCCC1 | 35.1 ± 0.5 | loss of hydrogen fluoride |
| F.SC1=CCCN1 | 36.5 ± 0.5 | loss of hydrogen fluoride |
| FC1([S-])CCC[NH2+]1 | 41.7 ± 0.5 | [1,3] hydrogen shift |
| FC1=NCCC1.S | 43.8 ± 0.5 | loss of hydrogen sulfide |

---

CC1=C(CN)OC1=O

| product | barrier (kcal/mol) | kind |
|---|---|---|
| CC(=C=O)C(=O)CN | 4.4 ± 0.6 | ring opening |
| CC#CCN.O=C=O | 38.0 ± 0.6 | retro-[2+2] cycloaddition |

---

CO[C@H](N)[C@@H](C)[C@H](N)O

| product | barrier (kcal/mol) | kind |
|---|---|---|
| CO[C@H](N)[C@@H](C)C=O.N | 42.9 ± 0.6 | loss of ammonia |
| CO[C@H](N)[C@@H](C)C=N.O | 56.0 ± 0.6 | loss of water |

---

C#C[C@]1(C)N=C(O)[C@H](C)O1

| product | barrier (kcal/mol) | kind |
|---|---|---|
| C#C[C@]1(C)NC(=O)[C@H](C)O1 | 44.3 ± 0.7 | [1,3] hydrogen shift |
| C=C1N2C(=O)[C@H](C)O[C@]12C | 60.1 ± 0.7 |  |
| C#CC(=C)/N=C(/O)C(C)O | 60.5 ± 0.7 |  |
| C#CC(C)(N=C=O)OCC | 85.5 ± 0.7 |  |
| C=C1C[C@@H]2O[C@@]1(C)N=C2O | 85.5 ± 2.1 |  |